Calculated reaction energies (gas phase, electronic energies; closed-shell steps only; ±0.5 kcal/mol)

Reactions of C=C(C)C/C=N\C

| product | reaction energy (kcal/mol) |
|---|---|
| C=C1CCN(C)C1 | -6.5 |